Computed reactant, transition state and product (electronic energies, gas phase; machine-learned potential, ±4 kJ/mol)

O=C(CO)SCc1ccccc1 → OC/C(O)=[S+]/[CH-]c1ccccc1 ([1,4] hydrogen shift)

Reactant (Å):
C -0.908 3.451 -1.051
C -0.108 2.459 -0.221
O 1.091 2.369 -0.329
S -1.096 1.498 0.890
C 0.218 0.454 1.590
O -2.302 3.304 -0.943
C 0.370 -0.853 0.870
C 1.177 -0.947 -0.265
C 1.300 -2.155 -0.938
C 0.622 -3.284 -0.488
C -0.179 -3.198 0.646
C -0.304 -1.988 1.319
H -0.663 4.445 -0.681
H -0.548 3.374 -2.078
H -0.062 0.300 2.630
H 1.132 1.043 1.546
H -2.559 2.486 -1.377
H 1.704 -0.070 -0.613
H 1.931 -2.218 -1.814
H 0.722 -4.223 -1.011
H -0.703 -4.071 1.007
H -0.926 -1.924 2.202

Transition state (Å), 211 kJ/mol above it:
C -0.209 3.355 -0.982
C -0.170 2.273 0.046
O 1.002 1.771 0.321
S -1.550 1.555 0.696
C -0.901 0.204 1.484
O -1.486 3.919 -1.124
C -0.267 -0.912 0.799
C 0.035 -0.931 -0.572
C 0.649 -2.033 -1.157
C 0.995 -3.143 -0.398
C 0.706 -3.138 0.967
C 0.091 -2.047 1.555
H 0.463 4.145 -0.651
H 0.186 2.967 -1.927
H -1.347 0.031 2.452
H 0.828 1.094 1.041
H -2.055 3.296 -1.579
H -0.237 -0.091 -1.197
H 0.858 -2.019 -2.219
H 1.478 -3.994 -0.854
H 0.964 -3.993 1.577
H -0.124 -2.058 2.615

Product (Å), at +209 kJ/mol:
C -0.284 3.337 -1.011
C -0.168 2.259 0.023
O 1.038 1.699 0.092
S -1.525 1.608 0.765
C -1.106 0.121 1.406
O -1.540 3.969 -0.999
C -0.315 -0.919 0.793
C 0.068 -0.929 -0.562
C 0.780 -1.998 -1.096
C 1.135 -3.083 -0.306
C 0.762 -3.091 1.039
C 0.057 -2.032 1.579
H 0.459 4.101 -0.782
H -0.037 2.927 -1.998
H -1.562 -0.065 2.366
H 1.011 0.966 0.729
H -2.192 3.363 -1.360
H -0.223 -0.114 -1.210
H 1.053 -1.980 -2.142
H 1.693 -3.908 -0.724
H 1.027 -3.930 1.668
H -0.224 -2.047 2.624

Bond lengths, start to saddle to product (Å; atoms in order): C5-H16 1.09, 1.99, 2.38; O3-H16 2.30, 1.00, 0.97